Isomers, calculated energies in kcal/mol (electronic energies, gas phase; best shapes found; ±0.6 kcal/mol)

CNCC(C)(C)C(=O)Cl  0.0
COC(=N)C(C)(C)CCl  3.4
COC1(Cl)NCC1(C)C  20.0

C=NC1=CCSC=C=C1N  0.0
C#CC(=N)/C(=C\CS)N=C  12.1
[CH]/N=C(/CCS)C(=N)C#C  32.8

C=CC(C=C)=C(C)CN  0.0
C/C=C1\[C@@H]2C[C@@]1(C)CN2  1.9
C=CC1=CCC1(C)CN  2.0
C=C[C@@]12CC[C@]1(CN)C2  9.3

CC1=[NH+][BH2-]C1=N  0.0
BC1=C(C)NN1  38.7
BC1(C)C=NN1  45.1
[BH2-]=C1[NH+]=NC1C  46.1

F[B-](F)(F)[NH2+]Cc1ccco1  0.0
F[B-](F)(F)[NH2+]/C=C1/C=CCO1  14.8
C=C1OC=CC1[NH2+][B-](F)(F)F  16.7
O=CC=C=CC[NH2+][B-](F)(F)F  31.9
O/C=C\C=C=C[NH2+][B-](F)(F)F  40.5

CC1=C2CCOC2(C)CO1  0.0
CC12COCC=C1CCO2  0.0
C=C/C(CC=O)=C(\C)CO  9.2
C=C=C1CCOC1(C)CO  19.2
C=C=C(CCO)/C(C)=C/O  27.4
C=C=C(C=C)C(C)(O)CO  29.9

CNPC(C)(F)C=N  0.0
CNPC(C)/C=N/F  38.4
CNP/C(C)=C\NF  48.2

N/C=P/C(S)=C1/CC1=O  0.0
N=CP/C(S)=C1/CC1=O  9.2
C=C1C(=O)[PH](C=N)=C1S  10.3
[NH2+]=CPC(=S)C1=C([O-])C1  11.8
N=C/P=C(\S)C1=C(O)C1  15.4

C=C(O)B(C)F  0.0
C=C(F)B(C)O  3.7
C=[B-](C)C(=[OH+])F  63.4
CB1CC1(O)F  71.4

C=CC(=C)C(=C)NCCl  0.0
C=C(NCCl)C1=CC1C  28.9
C/C(=N/CCl)C1=CC1C  29.5
CC1=CC/1=C(/C)NCCl  34.5
CCC(NCCl)=C1C=C1  41.1